Computed barriers and reaction energies (gas phase, electronic energies; reactants and products apart; ±0.8 kcal/mol)

reactant: C[C:3](C)=C(Cl)[SH:4].N=C1C(Br)[CH:2]=[CH:1]1
product: C[C:3](C)(C(Cl)=[S:4])[C@H:1]1C(=N)[C@@H](Br)[CH2:2]1
bonds: broken S4-H5; formed C1-C3, C2-H5
barrier: 19 kcal/mol
reaction energy: -30 kcal/mol

reactant: C[C:3](C)=C(Cl)[SH:4].N=C1C(Br)[CH:2]=[CH:1]1
product: C[C:3](C)(C(Cl)=[S:4])[C@@H:2]1[C@@H](Br)C(=N)[CH2:1]1
bonds: broken S4-H5; formed C1-H5, C2-C3
barrier: 20 kcal/mol
reaction energy: -31 kcal/mol

reactant: BrC1C=C[C:2]1=[NH:1].C[C:3](C)=C(Cl)[SH:4]
product: C[C:3](C)(C(Cl)=[S:4])[NH:1][C@H:2]1C=C[C@@H]1Br
bonds: broken S4-H5; formed N1-C3, C2-H5
barrier: 28 kcal/mol
reaction energy: -16 kcal/mol

reactant: BrC1C=C[C:2]1=[NH:1].CC([CH3:3])=[C:4](S)Cl
product: CC(=[CH2:3])[C@:4](S)(Cl)[C@:2]1([NH2:1])C=C[C@@H]1Br
bonds: broken C3-H5; formed N1-H5, C2-C4
barrier: 39 kcal/mol
reaction energy: -9 kcal/mol

reactant: BrC1C(=[NH:1])C=[CH:2]1.C[C:3](C)=[C:4](S)Cl
product: C[C:3]1(C)[C@H:2]2C=C([C@@H]2Br)[NH:1][C@:4]1(S)Cl
bonds: formed N1-C4, C2-C3
barrier: 44 kcal/mol
reaction energy: +26 kcal/mol

reactant: BrC1C(=[NH:1])C=[CH:2]1.C[C:3](C)=[C:4](S)Cl
product: C[C:3]1(C)[NH:1]C2=C[C@@H:2]([C@@H]2Br)[C@@:4]1(S)Cl
bonds: formed N1-C3, C2-C4
barrier: 46 kcal/mol
reaction energy: +26 kcal/mol


reactant: FC(F)[CH2:1]Br.O[BH2:2]
product: O[BH:2][CH:1](Br)C(F)F.[H:3][H:4]
bonds: broken C1-H3, B2-H4; formed C1-B2, H3-H4
barrier: 46 kcal/mol
reaction energy: +1 kcal/mol

reactant: B[OH:3].FC(F)[CH2:1][Br:2]
product: B[O:3][CH2:1]C(F)F.[BrH:2]
bonds: broken C1-Br2, O3-H4; formed C1-O3, Br2-H4
barrier: 62 kcal/mol
reaction energy: +6 kcal/mol

reactant: FC(F)[CH2:1][Br:2].O[BH2:3]
product: FC(F)[CH3:1].O[BH:3][Br:2]
bonds: broken C1-Br2, B3-H4; formed C1-H4, Br2-B3
barrier: 68 kcal/mol
reaction energy: -38 kcal/mol


reactant: O=C[C:1]1(F)[O:2][CH2:3][O:4]1
product: O=C[C:1](F)=[O:2].[CH2:3]=[O:4]
bonds: broken C1-O4, O2-C3
barrier: 38 kcal/mol
reaction energy: -3 kcal/mol